Isomers, calculated energies in kJ/mol (gas phase, no zero-point energy; best shapes found)

isomer,energy
C=C1CO[Si](C)(C(C)=O)S1,0
C=C1CO[Si](C)(C(=C)O)S1,26 ± 3
C#CCO[Si](C)(S)C(C)=O,137 ± 3
C=C(C=O)S[SiH](C)C(C)=O,156 ± 3

---

isomer,energy
C=C=C=C1C=C(Cl)SCO1,0
CC#CC1=C=C(Cl)SCO1,127 ± 3
C=[S+]C(Cl)=C=C([O-])C#CC,257 ± 9

---

isomer,energy
C[C@@H]1C(=O)OC[C@@]1(N)S,0
COC/C(N)=C/C(=O)S,75 ± 3
NC1(S)COCC(=O)C1,79 ± 3
COCC1(S)CC(=O)N1,113 ± 3
COCC(N)(S)C=C=O,179 ± 3
COCC([NH3+])([S-])C=C=O,245 ± 3
COCC(N)([S-])CC#[O+],328 ± 9

---

isomer,energy
CC/C=C/C1C=[NH+][BH-](F)O1,0
CC/C=C/C1CN(F)BO1,270 ± 3
CCC=C=CCN(F)BO,330 ± 3

---

isomer,energy
N=C(O)/C=N/CF,0
N/C(O)=C/N=C/F,16 ± 2
NC(O)=C=NCF,145 ± 2

---

isomer,energy
CC1(N)CC=NCS1,0
C[C@@]12C[C@@H](NCS1)N2,61 ± 2
CC(=N)C/C=N\CS,70 ± 2

---

isomer,energy
C=CN[SiH2]NC=S,0
S=CNCC1N[SiH2]1,190 ± 2
S[C@@H]1NC[C@H]2[SiH2]N12,230 ± 2
S/C=N/CC1N[SiH2]1,238 ± 2
C1NCC2[SiH2]N2S1,250 ± 2
[SiH2-]/[NH+]=C\CNC=S,254 ± 2

---

isomer,energy
N=C1CCCC=C1N,0
NC1=CCCC=C1N,24 ± 2
NC1=C(N)CCC=C1,28 ± 2
NC1=CC=CCC1N,33 ± 2
NC1=CC[C@@H]2C[C@]12N,85 ± 2
NC1=C[C@@H]2C[C@@H]2[C@@H]1N,87 ± 2

---

isomer,energy
C[C@@H]1C[C@]1(C)NC(=O)C=S,0
C[C@@H]1C[C@]1(C)C(=S)C(=N)O,29 ± 3
C[C@@H]1C[C@]1(C)/N=C(\O)C=S,63 ± 3
C[C@@H]1C[C@]1(C)NC(O)=C=S,152 ± 3
C[C@@H]1C[C@]1(C)[NH2+]C([O-])=C=S,241 ± 9

---

isomer,energy
NCCC(=O)C=O,0
O=CC1CCNO1,147 ± 2
O/C=C1\CCNO1,181 ± 2
O[C@@H]1[C@H]2CCN1O2,214 ± 2
O=NCC/C=C\O,217 ± 2